Computed reactions, easiest found (gas phase, electronic energies; relative to separate molecules; from a machine-learned potential, ±3 kJ/mol)

C#N.COC(C)=O
1. C=C(OC)OC=N; activation energy 201 kJ/mol   ΔE = +96 kJ/mol  (addition)
2. C/N=C\OC(C)=O; activation energy 282 kJ/mol   ΔE = -34 kJ/mol
3. CC(=O)OCC=N; activation energy 326 kJ/mol   ΔE = -35 kJ/mol  (addition)
4. COC(=O)CC=N; activation energy 372 kJ/mol   ΔE = -29 kJ/mol  (addition)

C#N.CC(=O)OCC(C)C
1. C=C(OC=N)OCC(C)C; activation energy 200 kJ/mol   ΔE = +92 kJ/mol  (addition)

C#N.COC(=O)CP(C)C
1. CO/C(=C/P(C)C)OC=N; activation energy 191 kJ/mol   ΔE = +75 kJ/mol  (addition)
2. COC(=O)C(C=N)P(C)C; activation energy 360 kJ/mol   ΔE = -39 kJ/mol  (addition)
3. COC(=O)CP(C)CC=N; activation energy 391 kJ/mol   ΔE = -29 kJ/mol  (addition)
4. CP(C)CC(=O)OCC=N; activation energy 402 kJ/mol   ΔE = -30 kJ/mol  (addition)